Computed reactant, transition state and product (gas phase, no zero-point energy; from a machine-learned potential, ±2 kcal/mol)

CCC/N=C\N=O → C=C.C=NCN=O (loss of ethylene)

Reactant (Å):
C 0.32 1.05 -1.29
C 0.96 -0.31 -1.07
C 0.67 -0.89 0.31
N -0.75 -1.21 0.40
C -1.52 -0.54 1.15
N -1.07 0.57 1.98
O -2.00 1.06 2.59
H 0.63 1.75 -0.52
H 0.60 1.46 -2.26
H -0.77 0.97 -1.27
H 0.62 -1.02 -1.83
H 2.05 -0.23 -1.17
H 1.00 -0.20 1.08
H 1.20 -1.84 0.42
H -2.58 -0.76 1.23

Transition state (Å), 56 kcal/mol above it:
C 0.20 0.95 -1.20
C 1.09 -0.12 -1.13
C 0.66 -1.22 0.52
N -0.65 -1.34 0.43
C -1.34 -0.19 0.66
N -0.93 0.64 1.82
O -1.81 1.36 2.21
H 0.48 1.91 -0.77
H -0.52 0.99 -2.01
H -0.86 0.55 -0.26
H 1.00 -0.91 -1.86
H 2.09 0.07 -0.77
H 1.11 -0.49 1.20
H 1.24 -2.11 0.33
H -2.42 -0.23 0.57

Product (Å), at 29 kcal/mol:
C 0.45 1.73 -1.62
C 1.19 0.63 -1.45
C 0.53 -1.89 1.00
N -0.60 -1.73 0.43
C -1.38 -0.56 0.70
N -0.77 0.43 1.64
O -1.51 1.38 1.82
H 0.63 2.62 -1.04
H -0.35 1.76 -2.35
H -1.56 -0.03 -0.23
H 1.00 -0.27 -2.02
H 1.99 0.60 -0.72
H 0.97 -1.18 1.69
H 1.09 -2.79 0.77
H -2.34 -0.85 1.12

Changing bonds at start, saddle and product (Å; atoms numbered as listed): C1–H10 1.09, 1.47, 3.01; C2–C3 1.53, 2.04, 3.57; C5–H10 2.96, 1.28, 1.09


CC(O)ONCC1=C2[CH-][S+]21 → CC(O)ONCC#CC=S

Reactant (Å):
C -1.51 0.48 -2.93
C -1.29 -0.06 -1.55
O -2.14 0.60 -0.66
O 0.07 0.16 -1.23
N 0.29 -0.30 0.10
C 0.86 0.83 0.85
C 1.44 0.38 2.13
C 1.16 -0.61 2.97
C 1.84 -1.67 3.42
S 2.99 -0.70 2.30
H -0.85 -0.01 -3.64
H -1.30 1.55 -2.93
H -2.54 0.32 -3.23
H -1.48 -1.14 -1.50
H -2.03 0.17 0.19
H 1.02 -1.00 0.00
H 1.61 1.35 0.26
H 0.06 1.54 1.05
H 2.12 -1.89 4.43

Transition state (Å), 8 kcal/mol above it:
C -1.82 0.48 -2.82
C -1.49 -0.03 -1.44
O -2.25 0.68 -0.50
O -0.10 0.18 -1.25
N 0.23 -0.28 0.07
C 0.92 0.83 0.73
C 1.59 0.41 1.97
C 1.74 -0.74 2.57
C 2.31 -1.73 3.29
S 3.65 -0.84 2.52
H -1.21 -0.03 -3.56
H -1.62 1.55 -2.86
H -2.87 0.31 -3.03
H -1.69 -1.10 -1.34
H -2.08 0.27 0.35
H 0.91 -1.02 -0.09
H 1.68 1.28 0.08
H 0.20 1.61 0.95
H 2.23 -1.83 4.37

Product (Å), at -63 kcal/mol:
C -2.36 0.62 -2.57
C -1.79 -0.06 -1.35
O -2.33 0.54 -0.21
O -0.38 0.11 -1.42
N 0.17 -0.47 -0.24
C 0.98 0.60 0.38
C 1.75 0.04 1.48
C 2.42 -0.44 2.37
C 3.18 -1.00 3.43
S 4.80 -1.06 3.45
H -1.92 0.20 -3.47
H -2.13 1.68 -2.52
H -3.44 0.49 -2.59
H -2.00 -1.13 -1.34
H -2.00 0.03 0.54
H 0.81 -1.18 -0.59
H 1.65 1.06 -0.35
H 0.29 1.36 0.74
H 2.61 -1.39 4.27

Bond lengths, start to saddle to product (Å; atoms in order): C7–S10 1.90, 2.47, 3.79; C8–S10 1.95, 1.91, 2.69